Calculated reactions, lowest barriers found (gas phase, electronic energies; products apart; ±0.03 eV)

From C=C(C)P(CCl)C(C)O

| product | reaction energy (eV) | barrier (eV) | kind |
|---|---|---|---|
| CC(C)=PCCl.CC=O | 0.60 | 1.71 | loss of acetaldehyde |
| C=C(C)[PH]1(CCl)OC1C | 1.31 | 2.29 |  |
| C=CO.CC(C)=PCCl | 1.01 | 2.47 |  |
| C=C(C)CP(Cl)C(C)O | -0.91 | 2.49 |  |
| CC1OC(C)(C)P1CCl | 0.08 | 2.88 |  |
| C=CP(CCl)C(=C)C.O | 0.50 | 3.00 | loss of water |
| C[C@H]1CO[C@@H](C)P1CCl | -0.45 | 3.00 |  |
| C[C@H]1CO[C@H](C)P1CCl | -0.44 | 3.05 |  |